Computed reactions and barriers (electronic energies, gas phase; reactants and products apart; closed-shell steps only; machine-learned potential)

C#CC[C@@H](NN)[C@:1](C=O)([OH:2])[SH:3]>>C#CCC(NN)[C:1](C=O)=[S:3].[OH2:2]
broken C1–O2, S3–H4; formed O2–H4
ΔE = +12.0 ± 0.8 kcal/mol; activation energy 47.4 ± 0.8 kcal/mol

O=C[C@@](O)(S)[C@@H](C[C:2]#[CH:1])[NH:3][NH2:4]>>O=C[C@@](O)(S)[C@@H](C[CH:2]=[CH2:1])[N:3]=[NH:4]
broken N3–H5, N4–H6; formed C1–H5, C2–H6
ΔE = -17.3 ± 0.8 kcal/mol; activation energy 50.5 ± 2.1 kcal/mol

NN[C@@H]([C@](O)(S)[CH:3]=[O:4])[CH2:2]C#[CH:1]>>NN[C@H]1[C@](O)(S)[C@@H:3]([OH:4])[CH:1]=C=[CH:2]1
broken C2–H5; formed C1–C3, O4–H5
ΔE = +15.4 ± 0.8 kcal/mol; activation energy 58.5 ± 0.8 kcal/mol

NN[C@H](C[C:2]#[CH:1])[C@](S)(C=O)[OH:3]>>NN[C@@H]1C[C:2](=[CH2:1])[O:3][C@@]1(S)C=O
broken O3–H4; formed C1–H4, C2–O3
ΔE = -24.5 ± 0.8 kcal/mol; activation energy 62.0 ± 0.8 kcal/mol

C/[C:2](=C/[CH3:1])[SiH](N)[CH:3]=[O:4]>>C[C@@:2]1(C=[CH2:1])[Si@H](N)[C@@H:3]1[OH:4]
broken C1–H5; formed C2–C3, O4–H5
ΔE = +24.2 ± 0.6 kcal/mol; activation energy 43.6 ± 0.6 kcal/mol

C/C=C(/C)[SiH:1](N)[CH:2]=O>>C/C=C(/C)[Si-:1]=[NH2+].O=[CH2:2]
broken Si1–C2, Si1–H3; formed C2–H3
ΔE = +35.4 ± 0.6 kcal/mol; activation energy 46.7 ± 0.6 kcal/mol

C/C=C(/C)[SiH]([NH2:1])[CH:2]=[O:3]>>C/C=C(/C)[Si@@H]1[NH:1][C@@H:2]1[OH:3]
broken N1–H4; formed N1–C2, O3–H4
ΔE = +28.7 ± 0.6 kcal/mol; activation energy 67.3 ± 0.6 kcal/mol

C/[CH:1]=[C:2](/C)[SiH:3](N)C=O>>C[C@@H:1]1[C@H:2](C)[Si@@:3]1(N)C=O
broken Si3–H4; formed C1–Si3, C2–H4
ΔE = +13.0 ± 0.6 kcal/mol; activation energy 69.7 ± 0.6 kcal/mol

C=[C:1]=NC(F)=[CH2:2].Fc1nsos[nH][c:3]1=[S:4]>>C=[C:1]1N=C(F)[CH2:2][C:3]2(NSOSN=C2F)[S:4]1
formed C1–S4, C2–C3
ΔE = -47.0 ± 1.1 kcal/mol; activation energy 9.3 ± 1.1 kcal/mol

C=[C:1]=NC(F)=[CH2:2].Fc1nsos[nH][c:3]1=[S:4]>>C=[C:1]1N=C(F)[CH2:2][S:4][C:3]12NSOSN=C2F
formed C1–C3, C2–S4
ΔE = -44.6 ± 1.1 kcal/mol; activation energy 23.4 ± 1.1 kcal/mol

CC(=O)[SiH2][NH2:1].COC1S[C:2]1=[O:3]>>CO[C@@H]1S[C@:2]1([NH:1][SiH2]C(C)=O)[OH:3]
broken N1–H4; formed N1–C2, H4–O3
ΔE = -16.2 ± 0.8 kcal/mol; activation energy 38.0 ± 0.8 kcal/mol

C/C=[C:1](/[SiH3:2])[O:3]C>>C/C=[CH:1]\[SiH2:2][O:3]C
broken C1–O3, Si2–H4; formed C1–H4, Si2–O3
ΔE = -38.5 ± 0.4 kcal/mol; activation energy 58.7 ± 0.4 kcal/mol

CC(=O)CN([C:1]#[NH+])[BH3-:2]>>CC(=O)CN([CH:1]=N)[BH2:2]
broken B2–H3; formed C1–H3
ΔE = -41.4 ± 0.6 kcal/mol; activation energy 17.3 ± 0.6 kcal/mol

C[C:2](CN([C:1]#[NH+])[BH3-:4])=[O:3]>>C[CH:2]1CN([BH2:4])[C:1](=N)[O:3]1
broken B4–H5; formed C1–O3, C2–H5
ΔE = -45.9 ± 0.6 kcal/mol; activation energy 25.5 ± 0.6 kcal/mol

[BH3-]N([CH2:1][C:3](C)=[O:4])[C:2]#[NH+]>>[BH3-][N+]1=[CH:1][CH:3](C)[O:4][C:2]1=N
broken C1–H5; formed C2–O4, C3–H5
ΔE = -14.9 ± 0.6 kcal/mol; activation energy 36.1 ± 0.6 kcal/mol

CC([CH2:1]N([C:2]#[NH+])[BH3-:4])=[O:3]>>Cc1[cH:1]n([BH2:4])[c:2](=N)[o:3]1.[H:5][H:6]
broken C1–H5, B4–H6; formed C2–O3, H5–H6
ΔE = -15.0 ± 0.6 kcal/mol; activation energy 38.0 ± 0.6 kcal/mol

C=C/C(C#[C:2]O)=C(\C)C=[CH2:1]>>C=CC1=C=[C:2](O)[CH2:1]C=C1C
formed C1–C2
ΔE = -3.8 ± 0.4 kcal/mol; activation energy 33.5 ± 0.4 kcal/mol

CC(C)[CH:1](N)[CH2:2][SH:3]>>CC(C)[C:1](N)=[CH2:2].[SH2:3]
broken C1–H4, C2–S3; formed S3–H4
ΔE = +15.7 ± 0.5 kcal/mol; activation energy 74.2 ± 0.5 kcal/mol

C[CH:1](C)C(CS)[NH2:2]>>C[C-:1](C)C(CS)[NH3+:2]
broken C1–H3; formed N2–H3
ΔE = +74.3 ± 0.5 kcal/mol; activation energy 75.7 ± 0.5 kcal/mol

CC(C)[CH:1](N)[CH2:2][SH:3]>>CC(C)[CH2:1]N.[CH2:2]=[S:3]
broken C1–C2, S3–H4; formed C1–H4
ΔE = +29.3 ± 0.5 kcal/mol; activation energy 76.3 ± 0.5 kcal/mol

C[CH:1](C)[CH:2]([NH2:3])[CH2:4][SH:5]>>C[CH:1](C)[CH2:4][CH:2]=[NH:3].[SH2:5]
broken C1–C2, N3–H6, C4–S5; formed C1–C4, S5–H6
ΔE = +15.9 ± 0.5 kcal/mol; activation energy 78.5 ± 0.5 kcal/mol

C[CH:1](C)[CH:2](CS)[NH2:3]>>C[CH2:1]C.SC[CH:2]=[NH:3]
broken C1–C2, N3–H4; formed C1–H4
ΔE = +19.8 ± 0.5 kcal/mol; activation energy 102.4 ± 0.5 kcal/mol